Isomers, calculated energies in kJ/mol (electronic energies, gas phase; best shapes found; ±1.8 kJ/mol)

CCC(=O)SS < C/C=C(\O)SS < C/C=C(/O)SS < CCC(=S)OS
0, 64, 70, 117